Calculated reactions, lowest barriers found (gas phase, electronic energies; relative to separate molecules; products apart, ions in contact; closed-shell steps only)

CC(=O)NC/C([O-])=C/C(=O)CCCl
→ CC(=N)[O-].O=C(CCCl)C1CC1=O: activation energy 76.0 ± 0.9 kcal/mol, ΔE = +66.1 ± 0.9 kcal/mol

* * *

C/C(Cl)=N/CN
→ CC1=NCN1.Cl: activation energy 51.5 ± 0.4 kcal/mol, ΔE = +25.7 ± 0.4 kcal/mol
→ C=C(Cl)NCN: activation energy 70.6 ± 0.4 kcal/mol, ΔE = +11.9 ± 0.4 kcal/mol

* * *

CC1(P)OCC=C1Br
→ Cc1occc1Br.P: activation energy 43.8 ± 0.6 kcal/mol, ΔE = +3.9 ± 0.6 kcal/mol
→ CC(=P)/C(Br)=C\CO: activation energy 49.0 ± 0.6 kcal/mol, ΔE = +7.3 ± 0.6 kcal/mol
→ C[C@@]12OC[C@@H](P1)[C@@H]2Br: activation energy 56.5 ± 2.1 kcal/mol, ΔE = -3.0 ± 0.6 kcal/mol
→ C[C@@]12OCC[C@]1(Br)P2: activation energy 57.7 ± 0.6 kcal/mol, ΔE = -4.1 ± 0.6 kcal/mol
→ C=C(P)/C(Br)=C\CO: activation energy 67.4 ± 0.6 kcal/mol, ΔE = +12.0 ± 0.6 kcal/mol
→ C[C@@H]1OC[C@H]2P[C@@]12Br: activation energy 68.4 ± 2.1 kcal/mol, ΔE = -3.8 ± 0.6 kcal/mol
→ C.Pc1occc1Br: activation energy 71.7 ± 0.6 kcal/mol, ΔE = +3.3 ± 0.6 kcal/mol
→ C/C(P)=C(\Br)CC=O: activation energy 78.3 ± 0.6 kcal/mol, ΔE = -2.2 ± 0.6 kcal/mol

* * *

CC(=O)C(N)N(C)C
→ CC(=O)C=N.CNC: activation energy 56.5 ± 0.6 kcal/mol, ΔE = +19.8 ± 0.6 kcal/mol
→ C/C(O)=C\N.C=NC: activation energy 59.0 ± 0.6 kcal/mol, ΔE = +29.8 ± 0.6 kcal/mol
→ C/C(O)=C/N.C=NC: activation energy 60.0 ± 0.6 kcal/mol, ΔE = +24.1 ± 0.6 kcal/mol
→ CC=O.CN(C)C=N: activation energy 70.5 ± 0.6 kcal/mol, ΔE = +14.6 ± 0.6 kcal/mol

* * *

C=Nc1conc1C.CC(=O)C1C=C1
→ CC(=O)[C@@H]1[C@H]2CN=C3C(C)=NO[C@H]3[C@H]21: activation energy 9.3 ± 1.0 kcal/mol, ΔE = -62.0 ± 1.0 kcal/mol
→ C=NC1=C(C)N2O[C@@H]1[C@@H]1[C@H](C(C)=O)[C@@H]12: activation energy 29.9 ± 1.0 kcal/mol, ΔE = -14.7 ± 1.0 kcal/mol

* * *

NC1=CC(=O)NC1=O
→ N=C1C=C([O-])[NH+]=C1O: activation energy 34.2 ± 0.6 kcal/mol, ΔE = +32.8 ± 0.6 kcal/mol
→ NC1=CC(O)=NC1=O: activation energy 53.7 ± 0.6 kcal/mol, ΔE = +18.7 ± 0.6 kcal/mol
→ NC1=CC(=O)N=C1O: activation energy 61.5 ± 0.6 kcal/mol, ΔE = +22.4 ± 0.6 kcal/mol
→ NC1=C=C(O)NC1=O: activation energy 79.3 ± 0.6 kcal/mol, ΔE = +59.6 ± 0.6 kcal/mol
→ [NH2+]=C1CC([O-])=NC1=O: activation energy 93.6 ± 0.6 kcal/mol, ΔE = +34.1 ± 0.6 kcal/mol

* * *

CCC(=N\C)/C(C)=N/C
→ C.C=NC(=C)/C(C)=N/C: activation energy 82.9 ± 0.6 kcal/mol, ΔE = +24.4 ± 0.6 kcal/mol
→ C=N/C(CC)=C(\C)NC: activation energy 85.3 ± 0.7 kcal/mol, ΔE = +10.7 ± 0.6 kcal/mol

* * *

C=C(COCC)NC
→ C=C(C)NC.CC=O: activation energy 53.2 ± 0.6 kcal/mol, ΔE = +3.3 ± 0.6 kcal/mol
→ [CH2-]/[NH+]=C(\C)COCC: activation energy 54.8 ± 0.6 kcal/mol, ΔE = +29.0 ± 0.6 kcal/mol
→ CCOC/C(C)=N\C: activation energy 65.8 ± 0.6 kcal/mol, ΔE = -0.3 ± 0.6 kcal/mol
→ C=C([CH-]OCC)[NH2+]C: activation energy 78.2 ± 0.6 kcal/mol, ΔE = +60.6 ± 0.6 kcal/mol

* * *

CC[C@@](C)(OC)[C@@H](F)S
→ CCC(C)(C=S)OC.F: activation energy 46.9 ± 0.6 kcal/mol, ΔE = +10.8 ± 0.6 kcal/mol
→ CCC(C)OC.FC=S: activation energy 76.9 ± 0.6 kcal/mol, ΔE = +19.7 ± 0.6 kcal/mol

* * *

CC(C)[C@@H](F)O[C@H](C)O
→ CC(C)C(O)F.CC=O: activation energy 48.7 ± 0.6 kcal/mol, ΔE = +13.7 ± 0.6 kcal/mol
→ C.CC(C)C(F)OC=O: activation energy 89.7 ± 0.7 kcal/mol, ΔE = +3.2 ± 0.6 kcal/mol

* * *

O=C1[C@@H]2C(CO)[C@@H]12
→ O=C=C/C=C/CO: activation energy 42.4 ± 0.3 kcal/mol, ΔE = -24.9 ± 0.3 kcal/mol
→ O=C=C/C=C\CO: activation energy 52.1 ± 0.3 kcal/mol, ΔE = -23.8 ± 0.3 kcal/mol
→ O=C1C=C(CO)C1: activation energy 68.7 ± 2.0 kcal/mol, ΔE = -23.6 ± 0.3 kcal/mol
→ O[C@H]1[C@H]2[C@@H]3[C@H]2[C@@]31O: activation energy 99.3 ± 0.3 kcal/mol, ΔE = +25.9 ± 0.3 kcal/mol

* * *

C[BH-]1OC(S)=[N+](C)C1=N
→ C/N=C(\S)O[BH-](C)C#[NH+]: activation energy 28.9 ± 0.6 kcal/mol, ΔE = +24.7 ± 0.6 kcal/mol
→ C[BH-]1[OH+]C(=S)N(C)C1=N: activation energy 35.5 ± 0.6 kcal/mol, ΔE = +13.6 ± 0.6 kcal/mol
→ CB1OC(S)N(C)C1=N: activation energy 50.4 ± 0.7 kcal/mol, ΔE = -11.3 ± 0.6 kcal/mol
→ CN1C(=N)BOC1(C)S: activation energy 66.9 ± 0.6 kcal/mol, ΔE = -2.7 ± 0.6 kcal/mol
→ C[BH-]1C=N[N+](C)=C(S)O1: activation energy 77.0 ± 0.6 kcal/mol, ΔE = +29.1 ± 0.6 kcal/mol